Calculated reactions, lowest barriers found (electronic energies, gas phase; ±3 kJ/mol)

{
 "reactant": "BC=C=C1CSNP(CC)O1",
 "reactions_kj_mol": [
  {
   "product": "B/C=C/C(=O)CS/N=P/CC",
   "reaction_energy": 39,
   "barrier": 183
  },
  {
   "product": "B/C=C\\C(=O)CSN/P=C/C",
   "reaction_energy": 59,
   "barrier": 198
  },
  {
   "product": "BC=C=C=CSNP(O)CC",
   "reaction_energy": 47,
   "barrier": 334
  },
  {
   "product": "CCP(NSC)[O+]=C=C1[BH-]=C1",
   "reaction_energy": 171,
   "barrier": 388
  }
 ]
}